Substituent effects on [R]C1C(=O)NC1CN (retro-[2+2] cycloaddition), calculated (gas phase, electronic energies; products apart; lowest routes found; ±3 kJ/mol)

R = difluoromethyl: NC[C@H]1NC(=O)[C@@H]1C(F)F → N=C=O.NC/C=C/C(F)F

barrier, reaction energy (kJ/mol)
hydroxymethyl: 210, 58
H: 208, 54
isopropyl: 206, 55
difluoromethyl: 229, 52
ethyl: 206, 54